Isomers by computed energy, kJ/mol (gas phase, no zero-point energy; best shapes found; ±3 kJ/mol)

isomer,energy
COC(C)C(=O)N/C=C\N,0
CO[C@@H](C)[C@@H](O)/N=C\C=N,127
CO/C(C)=C([O-])\[NH+]=C\CN,168

isomer,energy
C=C1NCC(=O)CC1O,0
C=C1CN=C(CO)CO1,73
C=C1CN/C(=C/O)CO1,112
CC12CN1/C(=C/O)CO2,141
C=C1CNC2(CO1)CO2,149
C=C1C[NH2+]/C(=[C-]/O)CO1,372

isomer,energy
C=N/N=C(/C=O)SCC(=O)O,0
C=N/N=C1\SCC(O)OC1=O,6
C=N/N=C(\SCC=O)C(=O)O,18
C=N/N=C(\S/C=C\O)C(=O)O,24
C=N/[NH+]=C(\SCC=O)C(=O)[O-],58

isomer,energy
CC1(C)CCNC(=N)C1,0
CC(C)(CC#N)CCN,42
CC1(CCN)CC(=N)C1,134
CC1(CCN)C=C(N)C1,154

isomer,energy
CNC(=S)COC=O,0
C=C(S)N(C)C(=O)O,10
CN1C(=S)COC1O,12
CN(C=O)C(=S)CO,32
CSC1=NC(O)OC1,38
C/N=C(\S)COC=O,51
CN1C(S)=COC1O,102

isomer,energy
C=NCC(S)B(N)COC,0
CNCC(=S)B(N)COC,14
CNCC(=S)[B-]1(OC)C[NH2+]1,17